Loss of ethanol, calculated (gas phase, electronic energies; products apart; closed-shell steps only; ±0.6 kcal/mol)

(reaction energy; kcal/mol)
C=N/C=C(\CCC)OCC | C=NC#CCCC.CCO | +38.8
CCCC(CN)CCO | CC/C=C/CN.CCO | +20.3
CCOC(S)(Br)CO | CCO.OCC(=S)Br | +17.7
CCOC(S)CCCl | CCO.S=CCCCl | +19.2
CCOC(N)(S)OC | CCO.COC(N)=S | -3.8